Lowest calculated barriers found (gas phase, electronic energies; reactants and products apart; machine-learned potential, ±0.6 kcal/mol)

From Br.C#CCC(C)=C=O

| product | barrier (kcal/mol) | reaction energy (kcal/mol) |
|---|---|---|
| C#CCC(C)C(=O)Br | 8.8 | -32.3 |
| C#CCC(C)Br.[C-]#[O+] | 31.4 | -23.2 |
| C=C(Br)CC(C)=C=O | 34.4 | -33.7 |
| CC1=C(O)/C(=C\Br)C1 | 38.0 | -27.2 |
| CC(=C=O)C/C=C/Br | 41.6 | -31.6 |